Calculated relative energies of isomers, kcal/mol (gas phase, electronic energies; best shapes found; machine-learned potential, ±0.7 kcal/mol)

| isomer | energy |
|---|---|
| CN1CC[C@H]2N[C@@H](N)[C@@H]1N2 | 0.0 |
| CN(C=N)CCC/N=C\N | 4.4 |
| CN1CCC=N[C@@H](N)[C@@H]1N | 9.5 |
| CNCC/C=N\C(N)=C\N | 17.9 |
| CNCC/C=N\C(N)C=N | 20.8 |
| CN(CCC=N)C(N)C=N | 21.7 |
| C=CN(C)[C@@H](N)[C@H](N)N=C | 23.6 |

| isomer | energy |
|---|---|
| CC=C=CC(=N)OC | 0.0 |
| CC=C=C=C(N)OC | 19.0 |
| C=CC#CC(N)OC | 19.5 |